Calculated start, saddle point and product (gas phase, electronic energies; ±0.7 kcal/mol)

C=CC(C)(CO)/N=C1/CO1 → C=O.[C-]#[N+]C(C)(C=C)CO (retro-[2+1] cycloaddition)

Start (Å)
C 0.297 -1.247 2.640
C 0.678 -0.632 1.523
C -0.213 -0.289 0.355
C -1.671 -0.662 0.581
C 0.291 -1.045 -0.885
O 1.650 -0.807 -1.186
N -0.170 1.183 0.239
C 0.090 1.766 -0.825
C 0.305 2.953 -1.595
O 0.419 1.555 -2.138
H -0.726 -1.549 2.814
H 1.012 -1.464 3.419
H 1.714 -0.348 1.390
H -2.063 -0.147 1.454
H -2.263 -0.370 -0.285
H -1.777 -1.737 0.725
H 0.196 -2.111 -0.674
H -0.349 -0.810 -1.740
H 1.690 -0.030 -1.748
H 1.251 3.471 -1.539
H -0.534 3.501 -2.001

Saddle point (Å), 16 kcal/mol above the start
C 0.287 -1.207 2.683
C 0.648 -0.624 1.543
C -0.277 -0.332 0.392
C -1.729 -0.697 0.640
C 0.240 -1.023 -0.884
O 1.553 -0.665 -1.197
N -0.227 1.127 0.174
C 0.080 1.894 -0.669
C 0.500 2.755 -1.746
O 0.720 1.581 -2.446
H -0.735 -1.491 2.893
H 1.022 -1.422 3.445
H 1.682 -0.364 1.359
H -2.115 -0.192 1.523
H -2.333 -0.413 -0.218
H -1.815 -1.773 0.783
H 0.206 -2.098 -0.696
H -0.443 -0.786 -1.704
H 1.489 0.147 -1.739
H 1.379 3.359 -1.493
H -0.301 3.402 -2.121

Product (Å), -5 kcal/mol from the start
C 0.364 -1.313 2.717
C 0.636 -0.630 1.608
C -0.361 -0.315 0.522
C -1.778 -0.783 0.814
C 0.118 -0.928 -0.810
O 1.417 -0.529 -1.154
N -0.385 1.117 0.351
C -0.390 2.273 0.179
C 0.897 2.750 -2.515
O 0.796 1.610 -2.909
H -0.627 -1.681 2.945
H 1.143 -1.524 3.434
H 1.639 -0.281 1.406
H -2.145 -0.346 1.741
H -2.438 -0.483 0.003
H -1.800 -1.868 0.902
H 0.111 -2.010 -0.681
H -0.601 -0.663 -1.589
H 1.348 0.203 -1.780
H 1.582 3.023 -1.704
H 0.301 3.557 -2.958

Bond lengths, start to saddle to product (Å; atoms in order): C8–C9 1.43, 1.44, 3.02; C8–O10 1.37, 1.91, 3.37


CSSC(C)Cl → CSC(C)SCl

Start (Å)
C 0.985 1.010 2.138
S -0.277 -0.232 1.763
S -1.304 0.649 0.250
C -0.330 0.116 -1.197
C -0.462 -1.355 -1.508
Cl -0.938 1.100 -2.557
H 1.592 0.598 2.943
H 1.614 1.190 1.272
H 0.518 1.934 2.463
H 0.704 0.410 -1.041
H 0.134 -1.605 -2.385
H -0.102 -1.934 -0.658
H -1.503 -1.605 -1.697

Saddle point (Å), 43 kcal/mol above the start
C 0.865 1.081 1.981
S -0.363 -0.143 1.474
S -1.352 0.896 -0.127
C -0.123 -0.102 -0.759
C -0.343 -1.485 -1.282
Cl -1.064 1.198 -2.635
H 1.661 0.562 2.511
H 1.260 1.587 1.104
H 0.390 1.804 2.638
H 0.864 0.336 -0.846
H -0.055 -1.498 -2.331
H 0.281 -2.195 -0.741
H -1.389 -1.765 -1.199

Product (Å), 6 kcal/mol from the start
C 0.759 1.099 1.885
S -0.283 -0.279 1.371
S -1.197 1.118 -0.874
C -0.050 -0.196 -0.417
C -0.374 -1.529 -1.060
Cl -0.708 1.401 -2.841
H 1.803 0.885 1.668
H 0.447 2.016 1.395
H 0.630 1.202 2.960
H 0.969 0.123 -0.636
H -0.350 -1.429 -2.143
H 0.355 -2.277 -0.754
H -1.370 -1.858 -0.766

Changing bonds at start, saddle and product (Å; atoms numbered as listed): S2–S3 2.03, 2.15, 2.80; C4–Cl6 1.79, 2.47, 2.98; S2–C4 2.98, 2.25, 1.81; S3–Cl6 2.87, 2.54, 2.05


C[C@@H]1N2C[C@]1(C)OON2 → C[C@@H]1N([NH+]=O)C[C@]1(C)[O-] (ring opening)

Start (Å)
C -1.136 -0.058 -1.647
C 0.063 -0.399 -0.805
N -0.012 -1.620 0.107
C 0.968 -0.897 0.998
C 0.422 0.429 0.441
C 1.239 1.685 0.362
O -0.812 0.765 1.092
O -1.335 -0.510 1.703
N -1.247 -1.596 0.832
H -0.891 0.764 -2.318
H -1.982 0.258 -1.042
H -1.426 -0.913 -2.259
H 0.943 -0.566 -1.427
H 1.972 -1.098 0.636
H 0.873 -1.113 2.055
H 0.675 2.473 -0.138
H 2.149 1.496 -0.206
H 1.506 2.031 1.359
H -1.985 -1.501 0.137

Saddle point (Å), 10 kcal/mol above the start
C -1.207 -0.018 -1.621
C 0.021 -0.345 -0.820
N -0.033 -1.533 0.133
C 0.904 -0.767 1.038
C 0.428 0.553 0.433
C 1.417 1.682 0.281
O -0.776 0.941 0.991
O -1.471 -1.108 1.893
N -1.262 -1.635 0.784
H -0.992 0.820 -2.282
H -2.033 0.267 -0.974
H -1.494 -0.865 -2.245
H 0.879 -0.539 -1.466
H 1.918 -1.020 0.740
H 0.745 -0.923 2.098
H 0.950 2.517 -0.240
H 2.297 1.365 -0.282
H 1.735 2.030 1.262
H -2.044 -1.793 0.153

Product (Å), -21 kcal/mol from the start
C -1.059 -0.150 -1.737
C 0.093 -0.441 -0.813
N -0.074 -1.518 0.237
C 0.993 -0.796 1.034
C 0.409 0.488 0.397
C 1.194 1.762 0.260
O -0.819 0.684 1.001
O -1.445 -1.580 2.075
N -1.243 -1.124 0.956
H -0.728 0.531 -2.519
H -1.881 0.335 -1.215
H -1.412 -1.062 -2.218
H 0.989 -0.722 -1.363
H 1.966 -1.100 0.660
H 0.887 -0.935 2.105
H 0.628 2.486 -0.322
H 2.144 1.573 -0.241
H 1.389 2.189 1.242
H -2.047 -0.989 0.339

Changing bonds at start, saddle and product (Å; atoms numbered as listed): O7–O8 1.51, 2.34, 2.58